Isomers by computed energy, kJ/mol (gas phase, no zero-point energy; best shapes found; ±3 kJ/mol)

isomer,energy
C=NCNC(=O)C=C=C(C)O,0
CC(O)=C=C=C1NCNCO1,101
C=NCOC(N)=C=C=C(C)O,157

---

isomer,energy
CC1CC(=S)OC1(F)F,0
C[C@]1(F)CC(=S)O[C@H]1F,41
CC1C=C(S)OC1(F)F,51
CC(CC(=O)S)=C(F)F,78
CC(CC(O)=S)=C(F)F,90
C=CC(F)(F)OC(=C)S,159